Calculated reaction path (gas phase, electronic energies; ±0.6 kcal/mol)

CCC/C(C)=C(\C)SC → C=C.C=C(C)C(C)SC (loss of ethylene)

Reactant (Å):
C -0.836 2.238 0.601
C -0.951 2.084 -0.908
C -1.116 0.623 -1.340
C 0.091 -0.214 -1.002
C 1.318 0.138 -1.807
C 0.099 -1.154 -0.038
C -1.063 -1.521 0.841
S 1.555 -2.143 0.202
C 1.728 -2.108 1.998
H -0.750 3.285 0.888
H 0.038 1.709 0.981
H -1.715 1.826 1.099
H -1.808 2.654 -1.273
H -0.069 2.510 -1.391
H -2.025 0.223 -0.896
H -1.258 0.591 -2.424
H 1.914 0.888 -1.283
H 1.028 0.564 -2.766
H 1.963 -0.716 -1.990
H -1.297 -2.581 0.729
H -1.953 -0.941 0.618
H -0.821 -1.353 1.891
H 1.743 -1.082 2.361
H 0.944 -2.672 2.496
H 2.687 -2.572 2.212

Transition state (Å), 60 kcal/mol above it:
C -0.439 1.776 0.698
C -1.030 2.050 -0.544
C -1.158 0.271 -1.716
C -0.001 -0.366 -1.302
C 1.275 -0.077 -2.039
C 0.053 -0.807 0.053
C -1.181 -1.418 0.692
S 1.600 -1.561 0.560
C 1.577 -1.204 2.326
H 0.545 2.182 0.899
H 0.006 0.421 0.552
H -1.080 1.680 1.565
H -2.100 2.183 -0.603
H -0.462 2.597 -1.283
H -2.118 -0.027 -1.324
H -1.188 0.702 -2.707
H 1.908 0.599 -1.456
H 1.063 0.382 -3.001
H 1.860 -0.980 -2.208
H -1.390 -2.396 0.261
H -2.053 -0.781 0.557
H -1.038 -1.541 1.764
H 1.419 -0.142 2.498
H 0.821 -1.783 2.850
H 2.557 -1.484 2.706

Product (Å), at 24 kcal/mol:
C -0.790 2.789 0.954
C -1.312 2.625 -0.258
C -0.955 -0.629 -2.114
C 0.081 -0.351 -1.320
C 1.278 0.406 -1.817
C 0.128 -0.764 0.130
C -1.211 -1.153 0.733
S 1.343 -2.121 0.272
C 1.724 -2.005 2.029
H 0.217 3.159 1.089
H 0.550 0.074 0.693
H -1.351 2.555 1.847
H -2.317 2.252 -0.396
H -0.750 2.852 -1.153
H -1.822 -1.167 -1.762
H -0.952 -0.319 -3.150
H 1.413 1.319 -1.231
H 1.162 0.680 -2.864
H 2.186 -0.185 -1.705
H -1.617 -2.034 0.240
H -1.922 -0.332 0.640
H -1.096 -1.387 1.791
H 2.093 -1.012 2.275
H 0.859 -2.243 2.644
H 2.506 -2.733 2.232

Changing bonds at start, saddle and product (Å; atoms numbered as listed): C1-H11 1.09, 1.43, 3.04; C2-C3 1.53, 2.13, 3.76; C6-H11 3.04, 1.33, 1.09


CCCC(C)(C)CON → CCCC(C)(CC)ON

Reactant (Å):
C -2.250 2.358 -0.475
C -0.907 1.709 -0.785
C -0.627 0.533 0.144
C 0.732 -0.160 -0.036
C 1.878 0.798 0.281
C 0.894 -0.708 -1.452
C 0.834 -1.307 0.964
O -0.188 -2.253 0.694
N -0.049 -3.335 1.624
H -3.060 1.633 -0.561
H -2.462 3.181 -1.155
H -2.265 2.751 0.542
H -0.118 2.457 -0.699
H -0.904 1.369 -1.822
H -1.416 -0.212 0.014
H -0.698 0.881 1.181
H 1.782 1.209 1.287
H 1.905 1.627 -0.423
H 2.838 0.280 0.217
H 1.827 -1.267 -1.537
H 0.927 0.102 -2.182
H 0.074 -1.374 -1.710
H 1.811 -1.793 0.880
H 0.726 -0.931 1.987
H 0.036 -4.153 1.030
H -0.966 -3.401 2.056

Transition state (Å), 101 kcal/mol above it:
C -2.243 2.332 -0.396
C -0.928 1.641 -0.727
C -0.664 0.479 0.225
C 0.572 -0.330 -0.043
C 2.044 0.826 0.557
C 0.888 -0.746 -1.444
C 1.347 -0.803 1.023
O -0.066 -2.332 0.828
N -0.489 -3.644 1.175
H -3.076 1.635 -0.477
H -2.434 3.165 -1.072
H -2.233 2.721 0.623
H -0.112 2.366 -0.677
H -0.960 1.274 -1.754
H -1.481 -0.241 0.168
H -0.645 0.831 1.259
H 1.736 1.479 1.364
H 1.900 1.327 -0.397
H 3.086 0.538 0.631
H 1.771 -1.379 -1.470
H 1.034 0.110 -2.106
H 0.046 -1.326 -1.813
H 2.141 -1.504 0.840
H 1.033 -0.636 2.038
H -0.427 -4.206 0.328
H -1.485 -3.584 1.381

Product (Å), at 2 kcal/mol:
C -2.160 2.087 -0.104
C -0.989 1.214 -0.532
C -0.775 0.058 0.442
C 0.424 -0.863 0.182
C 2.131 1.028 0.667
C 0.709 -1.070 -1.298
C 1.683 -0.405 0.918
O 0.188 -2.140 0.835
N -0.789 -2.976 0.243
H -3.077 1.501 -0.035
H -2.333 2.897 -0.811
H -1.979 2.530 0.876
H -0.089 1.825 -0.609
H -1.180 0.819 -1.531
H -1.687 -0.546 0.428
H -0.692 0.443 1.462
H 1.403 1.749 1.037
H 2.298 1.228 -0.391
H 3.069 1.215 1.187
H 1.463 -1.848 -1.417
H 1.092 -0.153 -1.742
H -0.182 -1.349 -1.860
H 2.484 -1.097 0.652
H 1.491 -0.545 1.982
H -0.494 -3.154 -0.711
H -1.656 -2.449 0.190

Changing bonds at start, saddle and product (Å; atoms numbered as listed): C4-C5 1.53, 1.97, 2.59; C7-O8 1.42, 2.09, 2.29; C4-O8 2.40, 2.28, 1.45; C5-C7 2.45, 1.83, 1.52


C[Si]1(C)CCC1(N)N → C[Si]1(C)CCC1=N.N (loss of ammonia)

Reactant (Å):
C -1.215 1.064 1.811
Si 0.094 0.609 0.563
C 1.795 0.667 1.314
C 0.009 1.347 -1.169
C 0.330 -0.082 -1.699
C -0.164 -0.953 -0.505
N 0.683 -2.112 -0.304
N -1.581 -1.329 -0.597
H -2.218 1.005 1.390
H -1.174 0.396 2.673
H -1.063 2.083 2.172
H 1.858 -0.005 2.169
H 2.046 1.673 1.654
H 2.541 0.348 0.588
H -1.000 1.654 -1.447
H 0.703 2.122 -1.484
H 1.409 -0.206 -1.809
H -0.148 -0.344 -2.646
H 0.287 -2.684 0.432
H 0.683 -2.689 -1.139
H -2.194 -0.526 -0.518
H -1.771 -1.749 -1.503

Transition state (Å), 57 kcal/mol above it:
C -1.172 1.161 1.746
Si 0.155 0.654 0.530
C 1.850 0.865 1.258
C 0.009 1.225 -1.267
C 0.397 -0.223 -1.687
C 0.030 -1.010 -0.400
N 0.607 -2.251 -0.057
N -1.488 -1.507 -0.496
H -2.172 1.104 1.314
H -1.145 0.525 2.633
H -1.019 2.191 2.075
H 1.966 0.208 2.120
H 2.029 1.893 1.578
H 2.615 0.589 0.532
H -1.024 1.450 -1.542
H 0.649 2.009 -1.665
H 1.477 -0.306 -1.816
H -0.076 -0.600 -2.599
H -0.916 -2.472 -0.213
H 1.171 -2.596 -0.831
H -2.156 -1.123 0.168
H -1.877 -1.496 -1.436

Product (Å), at 7 kcal/mol:
C -0.899 0.875 1.759
Si 0.500 0.619 0.564
C 2.132 1.133 1.307
C 0.312 1.141 -1.246
C 0.863 -0.248 -1.695
C 0.653 -1.018 -0.385
N 0.488 -2.263 -0.171
N -2.678 -1.227 -0.499
H -1.845 0.614 1.288
H -0.763 0.253 2.644
H -0.942 1.916 2.084
H 2.348 0.553 2.206
H 2.117 2.188 1.582
H 2.951 0.979 0.603
H -0.737 1.242 -1.521
H 0.867 1.995 -1.625
H 1.931 -0.189 -1.914
H 0.362 -0.698 -2.554
H -1.950 -1.788 -0.074
H 0.579 -2.791 -1.045
H -3.518 -1.364 0.047
H -2.860 -1.632 -1.408

Changing bonds at start, saddle and product (Å; atoms numbered as listed): C6-N8 1.47, 1.60, 3.34; N7-H19 1.01, 1.55, 2.49; N8-H19 2.53, 1.16, 1.01